Calculated relative energies of isomers, kcal/mol (gas phase, no zero-point energy; best shapes found; ±0.6 kcal/mol)

O=C1CCC(O)(CO)N1 < NC(=O)CCC(=O)CO < NC(=O)C/C=C(\O)CO < N=C1CCC(O)(CO)O1 < N=C(O)CCC(=O)CO < NC1=CCC(O)(CO)O1 < NC1(O)CC=C(CO)O1 < N/C(O)=C\CC(=O)CO
0.0, 3.0, 14.5, 16.5, 18.6, 23.4, 25.7, 28.3